Calculated barriers (gas phase, no zero-point energy; closed-shell steps only; machine-learned potential)

Start: C=CNN(CC)CC
  C/C=N/CC.CC=N   activation energy 42.1 ± 0.6 kcal/mol
  C/C=N\CC.CC=N   activation energy 48.5 ± 0.6 kcal/mol
  CCN(CC)CC=N   activation energy 55.6 ± 2.1 kcal/mol
  C/C=N/N(CC)CC   activation energy 58.0 ± 0.6 kcal/mol
  C=[C-]N[NH+](CC)CC   activation energy 65.6 ± 0.6 kcal/mol
  C=C.C=CNNCC   activation energy 75.0 ± 0.6 kcal/mol


Start: NC(=C=O)C(=S)S
  NC1(C=O)SC1=S   activation energy 29.6 ± 2.1 kcal/mol
  O=C1NC1=C(S)S   activation energy 44.6 ± 0.5 kcal/mol
  NC1C(=O)SC1=S   activation energy 46.0 ± 0.6 kcal/mol
  O=CC1=C(S)SN1   activation energy 74.5 ± 0.6 kcal/mol


Start: C[Si](C)(Cl)CC(N)=O
  C=C(N)O[Si](C)(C)Cl   activation energy 31.8 ± 0.6 kcal/mol
  C[Si](C)(Cl)CC(=N)O   activation energy 46.0 ± 0.6 kcal/mol
  C[Si](C)(Cl)/C=C(/N)O   activation energy 58.3 ± 0.6 kcal/mol
  C[Si](C)(Cl)C=C=O.N   activation energy 70.9 ± 0.6 kcal/mol


Start: COOC(=S)C1=COCC1C
  C=O.CC1COC=C1C(=O)S   activation energy 23.0 ± 0.8 kcal/mol
  C=C(C)C(C=O)C(=S)OOC   activation energy 66.1 ± 0.8 kcal/mol


Start: OC(S)C#CNP
  O.PNC#CC=S   activation energy 39.8 ± 0.5 kcal/mol
  O=CC#CNP.S   activation energy 41.1 ± 0.5 kcal/mol
  O[C@H]1S[C@H]1[C]NP   activation energy 45.7 ± 0.5 kcal/mol
  OC=C=C(S)NP   activation energy 46.4 ± 0.5 kcal/mol
  OC(S)/C=[C-]/[NH+]=P   activation energy 46.7 ± 0.5 kcal/mol
  OC=C=C=NP.S   activation energy 50.0 ± 0.5 kcal/mol
  OC(=C=CS)NP   activation energy 60.9 ± 0.5 kcal/mol


Start: O/C(Br)=C1\C=NC1
  C=NC=C=C(O)Br   activation energy 42.6 ± 0.5 kcal/mol
  Br.O=C=C1C=NC1   activation energy 47.1 ± 0.6 kcal/mol
  O=C(Br)C1C=NC1   activation energy 56.6 ± 0.5 kcal/mol
  O=C(Br)C1=CNC1   activation energy 73.4 ± 0.5 kcal/mol
  [C-]#[N+]C/C=C(/O)Br   activation energy 77.9 ± 0.5 kcal/mol
  OC(Br)C1=CN=C1   activation energy 89.2 ± 0.6 kcal/mol


Start: O=C1COC(S)C1
  O=C(CO)CC=S   activation energy 39.8 ± 0.5 kcal/mol
  C=C(O)COC=S   activation energy 54.6 ± 0.5 kcal/mol
  O=C1C=COC1.S   activation energy 56.4 ± 0.5 kcal/mol
  O=C(/C=C/S)CO   activation energy 70.4 ± 0.5 kcal/mol
  O=CCC(=O)CS   activation energy 76.7 ± 0.5 kcal/mol
  CC(=O)COC=S   activation energy 79.7 ± 0.5 kcal/mol
  OC1=CC(S)OC1   activation energy 79.8 ± 0.5 kcal/mol
  OC1=COC(S)C1   activation energy 81.1 ± 0.5 kcal/mol
  CC1OCC(=O)S1   activation energy 86.0 ± 0.5 kcal/mol


Start: CC1NCC(F)=C1Br
  C=C/C(Br)=C(/F)CN   activation energy 70.2 ± 0.6 kcal/mol
  C/C=N/C/C(F)=C/Br   activation energy 71.7 ± 0.6 kcal/mol
  CC1(Br)C=C(F)CN1   activation energy 72.5 ± 0.6 kcal/mol
  C[C@H]1N[C@H](F)C=C1Br   activation energy 72.9 ± 0.7 kcal/mol
  C=NC(C)/C(Br)=C/F   activation energy 78.7 ± 0.6 kcal/mol
  C.Fc1c[nH]cc1Br   activation energy 81.2 ± 0.6 kcal/mol